C#CC1=CCC1 with 11 partners: lowest computed barriers found (gas phase, electronic energies; relative to separate molecules)

| partner | products | barrier (kJ/mol) | reaction energy (kJ/mol) |
|---|---|---|---|
| methylborane | C#C[C@H]1CC[C@@H]1BC | -7 ± 2 | -142 ± 2 |
| ozone | C#C[C@]12CC[C@H]1OOO2 | 8 ± 3 | -251 ± 4 |
| dimethylborane | C#CC1(B(C)C)CCC1 | 15 ± 3 | -142 ± 3 |
| nitrone | C#C[C@]12CC[C@H]1ON(C)C2 | 45 ± 3 | -152 ± 3 |
| phosphaethene | C1=CPCC2CCC=12 | 48 ± 2 | -138 ± 2 |
| cyclopentadiene | C1=C[C@H]2CC=C[C@H]2[C@@H]2CCC=12 | 115 ± 2 | -56 ± 2 |
| hydrogen chloride | C=C=C1CCC1Cl | 135 ± 2 | -81 ± 2 |
| pyridine | C1=C[C@H]2C=N[C@@H]1C=C2C1=CCC1 | 138 ± 4 | -67 ± 4 |
| formic acid | O=CO/C=C/C1=CCC1 | 145 ± 2 | -120 ± 2 |
| boron trifluoride | F/C=C(\B(F)F)C1=CCC1 | 164 ± 3 | 11 ± 3 |
| methanethiol | C=C=C1CCC1SC | 171 ± 2 | -105 ± 2 |